Calculated reactions, lowest barriers found (gas phase, no zero-point energy; relative to separate molecules; closed-shell steps only)

product, barrier, reaction energy (kJ/mol)

Start: NOC1=C(Cl)COC1
C=C(ON)C(Cl)C=O	268 ± 9	-15 ± 2
NO[C@H]1[C@H]2OC[C@@]12Cl	342 ± 2	+133 ± 2


Start: C#CC/C=C/N(C)C.F
C#CCCC(F)N(C)C	94 ± 3	-70 ± 3  (addition)
C=C(F)C/C=C/N(C)C	193 ± 3	-118 ± 3  (addition)
CN(C)/C=C/C/C=C/F	218 ± 3	-100 ± 3  (addition)
C#CCC(F)CN(C)C	226 ± 3	-38 ± 3  (addition)